Isomers, calculated energies in kcal/mol (gas phase, no zero-point energy; best shapes found; machine-learned potential)

isomer,energy
C=C1CCC(C)=C1C,0.0
C=C1CC(C)=C(C)C1,5.0 ± 0.3
C=C(C)C1(C)CC1=C,41.4 ± 0.3

isomer,energy
C=NC(C)C(=O)NC,0.0
C=NC(=O)C(C)NC,15.4 ± 0.6
CC1C(=O)N(C)N1C,29.1 ± 0.6
CNN(C)C(C)=C=O,54.5 ± 0.6
CC1=C(O)N(C)N1C,57.9 ± 0.6

isomer,energy
C/C=C1/PC(C)C(=O)S1,0.0
CCC([S-])=[PH]=C(C)C#[O+],27.8 ± 0.6
C=CC(=S)PC(C)C=O,32.4 ± 0.6
C/C=C(\S)P1C(=O)C1C,39.9 ± 0.6
C/C=C1/[P-]C(C)C(=O)[SH+]1,59.5 ± 0.6

isomer,energy
C=CCC1=CC(CC)=NC1,0.0
C=CCC#CC(CC)N=C,43.1 ± 0.7
C=NC(=C=C1CC1C)CC,54.7 ± 0.7
C=C[C@H]1C=C1[C@H](CC)N=C,59.8 ± 0.7
C=CCC#C[C-](CC)[NH+]=C,64.6 ± 0.7

isomer,energy
C/C(=N\N)C(=O)N[SiH3],0.0
C/C(N=N)=C(\O)N[SiH3],25.6 ± 0.6
C/C(NN)=C(\[O-])[NH+]=[SiH2],58.3 ± 2.1

isomer,energy
N[C@H]1OB2CC[C@H]2S1,0.0
C=CB1COC(N)S1,8.9 ± 0.6
NC1OC2(BS1)CC2,20.5 ± 0.6
N=COC1CCB1S,20.8 ± 0.6
N[C@H]1O[C@H]2CCB2S1,21.9 ± 0.6
N=CSB1CCC1O,28.7 ± 0.6